Calculated relative energies of isomers, kcal/mol (gas phase, electronic energies; best shapes found; from a machine-learned potential)

CCC(N)(CN)C(=O)CC[SiH3] < CC/C(N)=C(\CC[SiH3])OCN < CCC(=N)C(CC[SiH3])OCN
0.0, 15.9 ± 0.8, 16.6 ± 0.8

---

CCC(P)C(=O)F < CC/C(P)=C(\O)F < CC[C@H]1P[C@]1(O)F
0.0, 23.7 ± 0.5, 24.4 ± 0.5

---

C[C@H]1CS[Si@@H](C)C1 < CC(C)C[Si](C)=S < C=C(C)C[SiH](C)S < C[SiH2]CC(C)C=S
0.0, 6.8 ± 0.5, 13.4 ± 0.5, 42.3 ± 0.5

---

CC#C/C=C(/F)Cl < C=C=C=CC(F)Cl < F/C(Cl)=C/C1=CC1
0.0, 11.3 ± 0.5, 21.3 ± 0.5

---

C/C=C1\C[C@H](P)[C@H](C)O1 < CC1CCO/C1=C\CP < C=CO[C@H]1CCP[C@H]1C < CC1CCO/C1=C/CP < C/C=C1\CCPCCO1 < C=CO/C(=C/C)CCP
0.0, 0.2 ± 0.6, 1.6 ± 0.6, 2.0 ± 0.6, 2.6 ± 0.6, 20.2 ± 0.6

---

CC1C(=O)N(C)C1=O < C=CC(=O)N(C)C=O < CN1C(=O)[C@H]2C[C@@H]1O2 < C[N+]1=COCC=C1[O-] < C=[N+](C=O)/C([O-])=C\C
0.0, 9.9 ± 0.6, 39.9 ± 0.6, 42.9 ± 0.6, 63.5 ± 0.6

---

C=C[C@]12C(=O)[C@H]1[C@@]2(C)F < CC1(F)C=C2OCC=C21 < C/C(F)=C\C1=C=CCO1 < F[C@]12C[C@H]1C1=C2CCO1
0.0, 3.9 ± 0.6, 21.4 ± 0.6, 24.6 ± 0.6

---

C[C@H]1S[C@H]([C@@H](C)Cl)OC1=S < C[C@H]1S[C@@](Cl)(CO)CC1=S < C[C@H]1S[C@@](C)(Cl)COC1=S < C/C(Cl)=C\OC(=S)C(C)S
0.0, 2.7 ± 0.7, 5.1 ± 0.7, 18.3 ± 0.7

---

C=C(N=N)S/N=C(\O)N=N < C=C1SN2C(=O)NNNN12 < C=C1SN2C(O)=NNNN12 < C=C([S-])[N+]1=NC(O)=NNN1
0.0, 27.3 ± 0.7, 27.9 ± 0.7, 38.3 ± 2.3

---

CC#CC1=N[C@H](C=O)[C@H]1Cl < CC1=C2OC=CC(Cl)C2=N1 < CC1=N[C@H](C=O)[C@@H](Cl)C#C1 < CC1=C2[C-]3C(Cl)C(C=O)[N+]123
0.0, 15.6 ± 0.7, 20.5 ± 0.7, 89.8 ± 0.7